Isomers by computed energy, kJ/mol (electronic energies, gas phase; best shapes found)

C=C=C(O)COCON  0
NOCOCC#CCO  19 ± 3
NOCOC/C=C1\CO1  40 ± 3

CC1=C(O)CCO/C1=C\F  0
CC1=C(CF)OCC=C1O  1 ± 3
C=C/C(O)=C(/C)C(=O)CF  5 ± 3
C=C/C(O)=C(C)\C(O)=C\F  40 ± 3
CCO/C(=C\F)C(C)=C=O  75 ± 3

CC(C)CSSCc1cccs1  0
C=C=CC(=S)CSSCC(C)C  194 ± 4
CC(C)[C@@H]1SSC[C@H]2C=C[C@H]1S2  250 ± 4
CC(C)[C@@H]1SSC[C@@H]2C=C[C@@H]1S2  251 ± 4

N[C@@H](C=O)C(=O)[C@H]1CO1  0
N=C(CO)C(=O)C1CO1  20 ± 3
N[C@@]1(C(=O)[C@H]2CO2)CO1  71 ± 3

C=C1CBOCC1  0
B/C=C(/C=O)CC  195 ± 2
B/C=C1\CCOC1  214 ± 2
BCC(=C)CC=O  220 ± 2
B/C=C(\C=C)CO  246 ± 2
B=CC1CCOC1  307 ± 2

C[SiH2]/N=C\Br  0
[SiH3]C/N=C/Br  134 ± 1
BrCN1C[SiH2]1  137 ± 1
C=[N+]([SiH3])[CH-]Br  226 ± 1

O=C=CCNC=O  0
O=C=CC/N=C\O  64 ± 2
O=C=C1CNCO1  127 ± 2
O=CNCC#CO  131 ± 2
C=C=C(O)OC=N  157 ± 2
OC#CC/N=C/O  182 ± 2

COC[O+]1CC(C)CC1=O  0
C=CC/[O+]=C(/C)OCOC  23 ± 2
C=CC[O+](COC)C(C)=O  100 ± 2

C=C(C)CSSCCF  0
C=CCCSSCCF  14 ± 3
FCCSSCC1CC1  37 ± 3

CCC(=O)COCC(C)O  0
CO[C@@H]1COC[C@H](C)OC1  76 ± 2
C=C(COCC(C)O)OC  80 ± 2